Loss of hydrogen sulfide, calculated (electronic energies, gas phase; products apart; closed-shell steps only; machine-learned potential)

(barrier, reaction energy; kJ/mol)
CCC1=N[C@@](C)(S)C[C@@H]1C → CCC1=C(C)CC(C)=N1.S: 184 ± 3, 71 ± 3
CCCCC(N)S → CCC/C=C/N.S: 200 ± 2, 74 ± 2
C/C=C(\SS)C1CC1 → C=CC(=S)C1CC1.S: 215 ± 2, 77 ± 2
CCC1=N[C@@](C)(S)C[C@@H]1C → C/C=C1\N=C(C)CC1C.S: 241 ± 3, 75 ± 3
CC(S)C(O)=C=N → C=CC(O)=C=N.S: 247 ± 2, 87 ± 2
CC(S)C=C=O → CC=C=C=O.S: 257 ± 9, 136 ± 2